Calculated reactions, lowest barriers found (gas phase, no zero-point energy; reactants and products apart)

# C#CC1CN1.CC(=O)O

| product | reaction energy (kJ/mol) | barrier (kJ/mol) | kind |
|---|---|---|---|
| C=C(OC(C)=O)C1CN1 | -111 ± 3 | 213 ± 3 | addition |

# C=C1CNCP1.C=CC(F)N=C

| product | reaction energy (kJ/mol) | barrier (kJ/mol) | kind |
|---|---|---|---|
| C=N[C@@H](F)[C@H](C)CC1=PCNC1 | -129 ± 4 | 92 ± 4 | addition |
| C=NC(F)CCCC1=PCNC1 | -126 ± 4 | 97 ± 4 | addition |
| C=CC(F)NCCC1=CNCP1 | -125 ± 4 | 124 ± 4 | addition |
| C=N/C(F)=C/CCC1CNCP1 | -115 ± 4 | 141 ± 4 | addition |

# O=C=C(F)CS

| product | reaction energy (kJ/mol) | barrier (kJ/mol) | kind |
|---|---|---|---|
| C=C(F)C(=O)S | -103 ± 2 | 139 ± 2 | [1,3] shift of a group |
| O=C1SCC1F | -123 ± 2 | 145 ± 2 |  |
| [O+]#CC(F)C[S-] | 117 ± 9 | 181 ± 2 | [1,3] hydrogen shift |
| O=C/C(F)=C/S | -74 ± 2 | 223 ± 2 | [1,3] hydrogen shift |
| OC1=C(F)CS1 | -20 ± 2 | 261 ± 2 |  |

# CC[C@@]1(C)OC[C@H](N)N1C

| product | reaction energy (kJ/mol) | barrier (kJ/mol) | kind |
|---|---|---|---|
| CCC(C)(NC)OCC=N | 59 ± 3 | 228 ± 3 |  |
| C=C(CC)N(C)C(N)CO | 51 ± 3 | 288 ± 3 |  |
| CCC(C)=O.CN1CC1N | 119 ± 3 | 329 ± 3 |  |
| CCC(C)(OC)N(C)C=N | 30 ± 3 | 367 ± 3 |  |

# CCOC1NCN1C

| product | reaction energy (kJ/mol) | barrier (kJ/mol) | kind |
|---|---|---|---|
| CCO.CN1C=NC1 | 67 ± 2 | 199 ± 2 | loss of ethanol |
| C=N.CCO/C=N\C | 22 ± 2 | 199 ± 3 | retro-[2+2] cycloaddition |
| C=N.CCO/C=N/C | 5 ± 2 | 202 ± 3 | retro-[2+2] cycloaddition |
| C=NC.CCOC=N | -6 ± 2 | 215 ± 2 | retro-[2+2] cycloaddition |

# O[C@@H]1C[C@H]2N[C@H]2C=N1

| product | reaction energy (kJ/mol) | barrier (kJ/mol) | kind |
|---|---|---|---|
| C=CN/C=C\N=C\O | -15 ± 2 | 174 ± 2 |  |
| N=C[C@@H]1N[C@@H]1CC=O | 40 ± 2 | 185 ± 2 |  |
| NC1C=CN=C(O)C1 | -101 ± 2 | 204 ± 2 |  |
| C1=C[C@H]2N[C@H]2C=N1.O | 51 ± 2 | 309 ± 2 | loss of water |

# C[C@@H](N)S[SiH2][C@H]1N=CC1=O

| product | reaction energy (kJ/mol) | barrier (kJ/mol) | kind |
|---|---|---|---|
| CC(N)S[SiH2]/C=N\C=C=O | 8 ± 3 | 114 ± 3 | ring opening |
| CC=N.O=C1C=NC1[SiH2]S | 67 ± 3 | 136 ± 3 |  |
| CC(N)S[SiH2]OC1=CN=C1 | 78 ± 3 | 218 ± 3 | [1,5] shift of a group |
| CC(N)=S.O=C1C=NC1[SiH3] | 111 ± 3 | 259 ± 3 |  |
| CC(N)S[SiH2]C1=NC=C1O | 156 ± 3 | 376 ± 3 | [1,5] hydrogen shift |

# C=C(C=O)N(C)OC

| product | reaction energy (kJ/mol) | barrier (kJ/mol) | kind |
|---|---|---|---|
| C/N=C(\C)C=O.C=O | -103 ± 2 | 143 ± 3 | loss of formaldehyde |
| C/N=C(\C=O)COC | -106 ± 2 | 211 ± 9 | [1,3] shift of a group |
| C/N=C(/C)C=O.C=O | -81 ± 2 | 222 ± 2 | loss of formaldehyde |
| C=NC(=C)C=O.CO | -62 ± 2 | 257 ± 2 | loss of methanol |